Calculated start, saddle point and product (electronic energies, gas phase; ±0.02 eV)

CNC#CC1=NCP1 → C=NC(=P)C#CNC (ring opening)

15
reactant, positions in Å
C -0.181 -1.867 -2.876
N -0.217 -2.147 -1.445
C -0.032 -1.130 -0.598
C 0.075 -0.159 0.121
C 0.166 0.895 1.053
N 0.148 2.169 0.807
C 0.224 2.666 2.197
P 0.438 0.920 2.874
H -0.820 -1.012 -3.074
H -0.576 -2.728 -3.411
H 0.825 -1.646 -3.236
H 0.204 -3.016 -1.162
H 1.070 3.331 2.354
H -0.694 3.164 2.499
H -0.900 0.677 3.267

15
transition state, 0.99 eV above the reactant
C -0.471 -1.738 -2.790
N -0.457 -2.057 -1.367
C -0.114 -1.089 -0.511
C 0.152 -0.164 0.229
C 0.410 0.860 1.160
N 0.752 2.107 0.831
C 0.433 2.886 1.889
P 0.603 0.742 2.915
H -1.108 -0.873 -2.946
H -0.891 -2.582 -3.331
H 0.524 -1.517 -3.178
H -0.099 -2.967 -1.134
H 1.038 3.762 2.098
H -0.586 2.900 2.250
H -0.457 -0.153 3.251

15
product, 0.13 eV relative to the reactant
C -0.491 -1.474 -2.696
N -0.686 -1.880 -1.309
C -0.245 -1.056 -0.352
C 0.110 -0.259 0.490
C 0.517 0.662 1.477
N 0.924 1.915 0.983
C 0.381 2.956 1.473
P 0.651 0.352 3.150
H -0.925 -0.487 -2.831
H -1.012 -2.175 -3.343
H 0.563 -1.436 -2.976
H -0.531 -2.858 -1.123
H 0.734 3.927 1.147
H -0.426 2.904 2.206
H 0.162 -0.974 3.073

Bond lengths, start to saddle to product (Å; atoms in order): C7–P8 1.88, 2.38, 3.11


C/C=C1/N=CCON1 → CCC(=N)/N=C\C=O

16
reactant, positions in Å
C 0.445 -2.157 1.501
C 1.057 -0.921 0.929
C 0.420 0.042 0.249
N 1.154 1.133 -0.248
C 0.538 1.933 -1.031
C -0.856 1.711 -1.540
O -1.249 0.378 -1.316
N -0.980 0.137 0.089
H 1.012 -3.036 1.198
H -0.587 -2.308 1.185
H 0.452 -2.130 2.591
H 2.114 -0.757 1.082
H 1.067 2.818 -1.372
H -0.889 1.853 -2.620
H -1.551 2.414 -1.068
H -1.437 -0.749 0.261

16
transition state, 1.73 eV above the reactant
C 0.300 -0.684 2.186
C 0.872 -0.201 0.906
C 0.522 -0.748 -0.344
N 1.075 -0.102 -1.492
C 0.374 0.922 -1.804
C -0.875 1.214 -1.001
O -1.820 0.290 -1.233
N -0.437 -1.622 -0.423
H -0.628 -1.219 2.013
H 1.005 -1.365 2.671
H 0.137 0.147 2.872
H 1.669 0.532 0.920
H 0.662 1.513 -2.668
H -1.274 2.235 -1.045
H -0.529 1.122 0.089
H -0.653 -1.810 -1.400

16
product, -1.42 eV relative to the reactant
C 0.108 -0.956 2.173
C 0.653 -0.029 1.103
C 0.459 -0.559 -0.287
N 0.969 0.287 -1.303
C 0.261 1.162 -1.890
C -1.179 1.478 -1.595
O -1.765 1.064 -0.625
N 0.020 -1.726 -0.522
H -0.963 -1.097 2.049
H 0.578 -1.934 2.116
H 0.293 -0.534 3.160
H 1.723 0.143 1.240
H 0.724 1.747 -2.681
H -1.673 2.138 -2.327
H 0.174 0.951 1.158
H 0.015 -1.913 -1.524

Bond lengths, start to saddle to product (Å; atoms in order): C6–H15 1.10, 1.15, 3.11; O7–N8 1.45, 2.50, 3.31; C2–H15 4.68, 2.09, 1.09